Calculated reactions and barriers (electronic energies, gas phase; products apart)

reactant: CC(CCC[OH:3])[O:1][N:2]=O
product: CC(CCC[O:3][N:2]=O)[OH:1]
bonds: broken O1–N2, O3–H4; formed O1–H4, N2–O3
barrier: 35 ± 1 kcal/mol
reaction energy: 0 ± 1 kcal/mol

reactant: C[CH:1](CCCO)[O:2][N:3]=O
product: C[C:1](CCCO)=[O:2].O=[NH:3]
bonds: broken C1–H4, O2–N3; formed N3–H4
barrier: 41 ± 1 kcal/mol
reaction energy: 7 ± 2 kcal/mol

reactant: C[CH:1]([CH2:2]CCO)[O:3]N=[O:4]
product: C/[CH:1]=[CH:2]/CCO.N(=[O:3])[OH:4]
bonds: broken C1–O3, C2–H5; formed O4–H5
barrier: 55 ± 1 kcal/mol
reaction energy: 17 ± 1 kcal/mol

reactant: OCCC[CH:2]([CH3:1])[O:3]N=[O:4]
product: N(=[O:3])[OH:4].OCCC[CH:2]=[CH2:1]
bonds: broken C1–H5, C2–O3; formed O4–H5
barrier: 56 ± 1 kcal/mol
reaction energy: 20 ± 1 kcal/mol

reactant: C[CH:1]([CH2:2]CCO)[O:3][N:4]=O
product: C[CH:1]=[O:3].O=[N:4][CH2:2]CCO
bonds: broken C1–C2, O3–N4; formed C2–N4
barrier: 62 ± 1 kcal/mol
reaction energy: 11 ± 1 kcal/mol

reactant: CC(C[CH2:1][CH2:2][OH:3])ON=O
product: CC(C[CH3:1])ON=O.[CH2:2]=[O:3]
bonds: broken C1–C2, O3–H4; formed C1–H4
barrier: 94 ± 1 kcal/mol
reaction energy: 18 ± 1 kcal/mol